Loss of carbon dioxide: 5 computed examples (electronic energies, gas phase; products apart; closed-shell steps only; ±0.02 eV)

(reaction energy; eV)
CC/C=C(\C)C(=O)O | C/C=C\CC.O=C=O | -0.04
O=C(O)OC(=S)OCO | O=C(S)OCO.O=C=O | -1.10
N/C=C/CC(=O)O | C/C=C/N.O=C=O | -0.22
N/C=C/CC(=O)O | C=CCN.O=C=O | +0.05
O=C(O)OC(=S)OCO | O=C=O.OCOC(O)=S | -0.89